Lowest calculated barriers found (gas phase, electronic energies; reactants and products apart; closed-shell steps only)

reaction, barrier, reaction energy (kcal/mol)
CC/C=C/OCl.Cc1cn[nH]c1Cl >> CC[C@H](C=O)[C@@]1(Cl)NN=C[C@@]1(C)Cl  26.0 ± 2.2  -50.4 ± 0.9
CC/C=C/OCl.Cc1cn[nH]c1Cl >> CCCC(OCl)n1cc(C)c(Cl)n1  30.2 ± 0.9  -28.0 ± 0.9
C/C=C1\SCCC1N >> CC[C@]12N[C@H]1CCS2  72.1 ± 2.1  11.6 ± 0.6
C/C=C1\SCCC1N >> C=CC(N)C(=S)CC  78.4 ± 0.6  19.2 ± 0.6
C/C=C1\SCCC1N >> C/C=C(/C=N)SCC  101.6 ± 0.6  13.5 ± 0.6
C=C=NC(=C=S)CNO >> C=C[N-]/C(C#[S+])=C/NO  58.3 ± 2.1  22.8 ± 2.1
C=C=NC(=C=S)CNO >> C=C=NC1CNOC1=S  58.8 ± 0.6  -25.4 ± 0.6
C=C=NC(=C=S)CNO >> C=C=NC(=C=S)C=N.O  59.2 ± 0.6  -27.6 ± 0.6
C=C=NC(=C=S)CNO >> C=C=NC(=C=S)C[NH2+][O-]  103.3 ± 2.1  20.3 ± 0.6